Loss of ketene, calculated (gas phase, electronic energies; products apart; closed-shell steps only; from a machine-learned potential, ±1.6 kJ/mol)

(barrier, reaction energy; kJ/mol)
C=C(O)C(=C=O)CC | C=C=O.CCC=C=O | 240 | +84
C=C1CCC1(C)C(C)=O | C=C=O.CC1=C(C)CC1 | 283 | +115
CC(=O)C(=S)C#CBr | C=C=O.S=C=C=CBr | 255 | +79
C=C(O)CC=C=CCC | C=C=O.CC=C=CCC | 380 | +67
CNCC(=O)OC(C)=O | C=C=O.CNCC(=O)O | 166 | +106